Substituent effects on [R]CC(=O)SC (loss of carbon monoxide), calculated (gas phase, no zero-point energy; products apart; closed-shell steps only; lowest routes found)

R = trifluoromethyl: CSC(=O)CC(F)(F)F → CSCC(F)(F)F.[C-]#[O+]

R,barrier / eV,reaction energy / eV
cyclobutyl,3.99 ± 0.09,0.62 ± 0.03
fluoro,3.91 ± 0.09,0.48 ± 0.02
trifluoromethyl,3.95 ± 0.09,0.51 ± 0.03
4-(trifluoromethyl)phenyl,3.46 ± 0.10,0.57 ± 0.05
cyano,3.56 ± 0.09,0.53 ± 0.02